Lowest calculated barriers found (electronic energies, gas phase; reactants and products apart; closed-shell steps only)

From CC/C=C\Cl.O=C1SC12CC2
1. CC[C@@H]1SC2(CC2)C(=O)[C@@H]1Cl; ΔE -52 ± 1 kcal/mol, barrier 19 ± 1 kcal/mol
2. C/C=C/[C@@H](Cl)[C@]1(O)SC12CC2; ΔE -20 ± 1 kcal/mol, barrier 36 ± 1 kcal/mol
3. CC(/C=C\Cl)C(=O)C1(S)CC1; ΔE -35 ± 1 kcal/mol, barrier 38 ± 1 kcal/mol

From C=CC(N)CP(C)F
1. C=C/C=C/P(C)F.N; ΔE 11 ± 1 kcal/mol, barrier 58 ± 1 kcal/mol
2. C=CC(N)/C=P/C.F; ΔE 41 ± 1 kcal/mol, barrier 66 ± 1 kcal/mol
3. C=CC(N)CP=C.F; ΔE 42 ± 1 kcal/mol, barrier 66 ± 1 kcal/mol
4. C=[C-]C([NH3+])CP(C)F; ΔE 72 ± 1 kcal/mol, barrier 75 ± 1 kcal/mol
5. C[C@@H]1N[C@H]1CP(C)F; ΔE 8 ± 1 kcal/mol, barrier 79 ± 1 kcal/mol
6. C=C.CP(F)CC=N; ΔE 21 ± 1 kcal/mol, barrier 80 ± 2 kcal/mol
7. C[C@@H]1CP(F)C[C@H]1N; ΔE -19 ± 1 kcal/mol, barrier 91 ± 1 kcal/mol
8. C=CC=N.CP(C)F; ΔE 15 ± 1 kcal/mol, barrier 101 ± 1 kcal/mol

From NC(Cl)=C1C(=O)OC1=O
1. N=C(Cl)C(=C=O)C(=O)O; ΔE -2 ± 1 kcal/mol, barrier 14 ± 1 kcal/mol
2. N=C(Cl)C1C(=O)OC1=O; ΔE 4 ± 1 kcal/mol, barrier 60 ± 1 kcal/mol
3. Cl.N=C=C1C(=O)OC1=O; ΔE 28 ± 1 kcal/mol, barrier 61 ± 1 kcal/mol

From CC(=O)C12OC=C1OO2
1. CC(=O)C(=O)C(=O)C=O; ΔE -139 ± 1 kcal/mol, barrier 2 ± 2 kcal/mol
2. CC(=O)C1=C(C=O)OO1; ΔE -65 ± 1 kcal/mol, barrier 6 ± 1 kcal/mol

From C=NC(C)C(=C)/C=C(\O)C=O
1. C=NC(C)/C(C)=C/C(=O)C=O; ΔE -1 ± 1 kcal/mol, barrier 30 ± 1 kcal/mol
2. C#N.C/C=C(C)/C=C(\O)C=O; ΔE -1 ± 1 kcal/mol, barrier 52 ± 1 kcal/mol
3. C=[N+]=C(C)C(=C)C/C(O)=C/[O-]; ΔE 32 ± 2 kcal/mol, barrier 72 ± 2 kcal/mol

From C=C1N=C=CC=CO1
1. C=C1OC=CC1C#N; ΔE -43 ± 1 kcal/mol, barrier 43 ± 1 kcal/mol
2. C=C=NC1=CC1C=O; ΔE 19 ± 1 kcal/mol, barrier 43 ± 1 kcal/mol
3. C=C1N=C1/C=C\C=O; ΔE 4 ± 1 kcal/mol, barrier 46 ± 1 kcal/mol
4. C1=C[C@@H]2C[C@]3(N=C13)O2; ΔE 33 ± 1 kcal/mol, barrier 63 ± 1 kcal/mol